Calculated reaction path (electronic energies, gas phase; machine-learned potential, ±0.5 kcal/mol)

O=C1CC=C2OC2O1 → C=CC(=O)C=O.[C-]#[O+] (loss of carbon monoxide)

Start (Å)
O -0.046 -1.333 -2.035
C -0.105 -0.638 -1.070
C 0.859 -0.846 0.145
C 0.150 -0.272 1.322
C -0.234 1.009 1.086
O 0.391 1.726 0.036
C -0.977 1.367 -0.105
O -1.109 0.333 -1.026
H 1.793 -0.356 -0.114
H 1.034 -1.916 0.212
H -0.483 -0.898 1.933
H -1.718 2.138 -0.250

Saddle point (Å), 19 kcal/mol above the start
O -0.587 -1.821 -1.586
C -0.129 -0.964 -0.955
C 0.983 -0.826 0.092
C 0.202 -0.261 1.242
C -0.082 1.063 0.885
O 0.658 2.032 0.571
C -1.146 1.270 -0.112
O -1.129 0.411 -1.046
H 1.749 -0.145 -0.270
H 1.394 -1.829 0.189
H -0.704 -0.830 1.438
H -1.651 2.215 -0.312

Product (Å), -53 kcal/mol from the start
O -0.324 -2.867 -1.789
C 0.540 -2.475 -2.401
C 1.325 -0.620 0.868
C 0.116 -0.173 0.518
C -0.134 1.276 0.395
O 0.689 2.145 0.603
C -1.530 1.715 -0.030
O -2.413 0.936 -0.284
H 2.125 0.081 1.063
H 1.530 -1.675 0.965
H -0.712 -0.836 0.312
H -1.654 2.807 -0.086

Bond lengths, start to saddle to product (Å; atoms in order): C2–C3 1.57, 1.53, 3.84; C2–O8 1.40, 1.70, 4.98; O6–C7 1.42, 2.07, 2.35


COCC(Br)Cc1cccs1 → C=C1CC=CS1.CO/C=C/Br

Start (Å)
C -0.247 0.687 1.568
C 1.158 1.042 1.089
Br 1.251 2.888 0.464
C -1.281 0.587 0.490
C -1.620 -0.529 -0.231
C -2.639 -0.285 -1.189
C -3.065 1.014 -1.175
S -2.221 1.937 -0.009
C 1.662 0.160 -0.032
O 1.637 -1.167 0.446
C 2.039 -2.080 -0.551
H -0.168 -0.289 2.048
H -0.550 1.406 2.329
H 1.845 1.003 1.931
H -1.149 -1.487 -0.067
H -3.041 -1.035 -1.852
H -3.822 1.472 -1.786
H 2.679 0.451 -0.312
H 1.016 0.267 -0.910
H 2.023 -3.072 -0.108
H 3.052 -1.859 -0.903
H 1.358 -2.052 -1.407

Saddle point (Å), 73 kcal/mol above the start
C -0.497 0.710 1.852
C 1.322 0.984 1.004
Br 1.351 2.786 0.397
C -1.383 0.658 0.789
C -1.218 -0.359 -0.235
C -2.082 -0.042 -1.385
C -2.647 1.176 -1.300
S -2.280 2.017 0.173
C 1.532 0.025 0.015
O 1.847 -1.235 0.468
C 1.929 -2.184 -0.579
H -0.211 -0.245 2.280
H -0.537 1.535 2.550
H 1.803 0.868 1.963
H -1.181 -1.392 0.109
H -2.216 -0.701 -2.229
H -3.288 1.647 -2.028
H 1.850 0.295 -0.987
H -0.034 -0.180 -0.493
H 2.144 -3.144 -0.123
H 2.730 -1.923 -1.276
H 0.985 -2.239 -1.129

Product (Å), 44 kcal/mol from the start
C -0.972 0.148 2.863
C 1.236 1.423 -0.308
Br 0.990 3.091 -1.135
C -1.448 0.293 1.624
C -1.429 -0.761 0.535
C -1.973 -0.126 -0.710
C -2.374 1.138 -0.568
S -2.175 1.797 1.044
C 1.702 0.393 -1.008
O 1.853 -0.831 -0.436
C 2.483 -1.781 -1.282
H -0.529 -0.790 3.168
H -1.019 0.947 3.590
H 0.954 1.372 0.731
H -2.036 -1.618 0.834
H -2.035 -0.660 -1.646
H -2.791 1.771 -1.335
H 1.964 0.478 -2.056
H -0.410 -1.122 0.382
H 2.537 -2.708 -0.720
H 3.490 -1.457 -1.546
H 1.900 -1.939 -2.190

Bond lengths, start to saddle to product (Å; atoms in order): C1–C2 1.53, 2.03, 4.07; C9–H19 1.10, 1.66, 2.95; C5–H19 2.84, 1.23, 1.09